Addition, calculated (gas phase, no zero-point energy; relative to separate molecules; closed-shell steps only; machine-learned potential)

(barrier, reaction energy; kcal/mol)
CN1O[C@@H]2C[C@@H]21.O=CC1=[PH]=C1>>C[N+]1(C2P/C2=C\[O-])OC2CC21  10.5 ± 0.8  3.6 ± 0.8
C=CC(N)(Br)Br.S=NC[C-]1C2O[S+]12>>CC(S/N=C\[C-]1C2O[S+]12)C(N)(Br)Br  12.6 ± 2.2  -51.1 ± 2.2
O=CCC(F)=S.S=C=C1NC1S>>O=C/C=C(/F)S/C(S)=C1\NC1S  13.2 ± 0.8  -24.7 ± 0.8
CC=O.Oc1ccccc1>>C[C@@H](O)[C@@H]1C=CC=CC1=O  22.8 ± 0.4  2.0 ± 0.4
C=P.O=CCC(=O)O>>CPO/C(O)=C\C=O  24.2 ± 0.6  -15.9 ± 0.6
CC(=O)P(C)C.CN>>CNC(C)(O)P(C)C  29.5 ± 0.6  -9.1 ± 0.6
Br.COc1ccc(C(C)=O)cc1>>COC1(Br)C=CC(C(C)=O)=CC1  32.5 ± 0.9  14.1 ± 0.9
C=CO.CC(=O)CCl>>C/C(=C\Cl)OC(C)O  33.9 ± 0.6  -11.6 ± 0.6
N=CC(=O)C=O.N[C@@H]1O[C@@]1(O)S>>N=C[C@@](O)(C=O)S[C@]1(O)O[C@H]1N  34.8 ± 0.9  -18.1 ± 0.8
C#CCC=O.C#N>>C#C/C=C/OC=N  35.1 ± 0.5  -5.3 ± 0.5
CCCC=O.O>>CCCC(O)O  36.9 ± 0.2  -10.4 ± 0.2
C#CCC=O.c1c[nH]cn1>>C#CCC(O)C1N=CC=N1  37.6 ± 0.7  -2.7 ± 0.7
C=C(S)C1=NC1=O.CC1=COC1F>>C=C(S)[C@@H]1C(=O)N1[C@@H]1OC(F)=C1C  39.2 ± 0.9  -19.9 ± 0.9
C=CC(=C)C.CC=O>>C=COCC(C)C=C  47.2 ± 0.3  -0.4 ± 0.3
C=CO.CC(=O)Oc1ccccc1>>CC(=O)O[C@@H]1C=CC=C[C@H]1CC=O  48.8 ± 0.6  -0.1 ± 0.5
CC(=O)c1ccc(Cl)cc1.NN>>CC(=O)[C@H]1C=C[C@](Cl)(NN)C=C1  49.2 ± 0.9  11.1 ± 0.9
C#N.CSC(C)=O>>CSC(C)(O)C#N  50.2 ± 0.5  -3.6 ± 0.5
C=CC(=C)OC.C=CCCC=O>>C=CC/C=C\OCC(C=C)OC  53.5 ± 0.5  4.0 ± 0.5
COCCC=O.c1ccncc1>>COC/C=C/OC1C=CC=NC1  60.1 ± 0.9  28.1 ± 0.9
C=CC(=C)OC.CC=O>>C=C=C(COCC)OC  62.4 ± 0.4  15.2 ± 0.4
CC(=O)Oc1ccccc1.F>>CC(=O)OC1=CCC(F)C=C1  63.8 ± 0.8  21.1 ± 0.8
C=COC.CC=O>>CO/C=C\C(C)O  71.0 ± 0.3  -12.3 ± 0.3
CC(=O)c1ccco1.c1ccncc1>>C/C(Oc1cccnc1)=C1/CC=CO1  73.9 ± 1.1  15.0 ± 1.0
O.O=CCc1ccc(F)cc1>>O=CCC1=CC=C(F)C(O)C1  73.9 ± 0.8  20.3 ± 0.8
CCCC=O.CN>>CCCC(O)CN  78.8 ± 0.5  -16.7 ± 0.5